Calculated reaction path (electronic energies, gas phase; ±0.7 kcal/mol)

C[C@]1(O)C(=C=O)O[C@@H]1P → CC(=O)C(P)OC=C=O

Start (Å)
C -0.74 1.29 0.64
C 0.27 0.17 0.55
O 0.91 0.11 1.79
C 1.14 0.16 -0.69
C 2.13 0.89 -1.15
O 3.00 1.58 -1.51
O 0.56 -0.99 -1.25
C -0.22 -1.19 -0.03
P -2.02 -1.51 -0.27
H -0.23 2.22 0.84
H -1.29 1.38 -0.30
H -1.44 1.09 1.45
H 1.66 -0.49 1.72
H 0.20 -2.02 0.54
H -1.84 -2.66 -1.06
H -2.19 -0.64 -1.36

Saddle point (Å), 54.8 kcal/mol above the start
C -0.70 1.23 0.90
C 0.23 0.05 0.77
O 1.12 -0.13 1.75
C 1.34 -0.11 -0.47
C 1.69 0.93 -1.28
O 2.07 1.96 -1.62
O 0.80 -1.34 -0.86
C -0.28 -1.28 0.12
P -1.97 -1.30 -0.63
H -0.11 2.12 1.10
H -1.32 1.38 0.01
H -1.35 1.05 1.75
H 1.97 -0.19 0.64
H -0.18 -2.10 0.83
H -1.75 -2.46 -1.41
H -1.67 -0.41 -1.69

Product (Å), -12.0 kcal/mol from the start
C -0.69 1.45 0.60
C -0.28 0.12 1.20
O -0.07 -0.01 2.38
C 1.70 -0.37 -0.89
C 2.03 0.89 -1.13
O 2.32 1.99 -1.37
O 0.37 -0.76 -1.00
C -0.19 -1.08 0.27
P -1.89 -1.81 0.06
H -0.02 2.22 0.97
H -0.70 1.43 -0.48
H -1.69 1.68 0.96
H 2.46 -1.09 -0.64
H 0.43 -1.83 0.78
H -1.52 -2.65 -1.02
H -2.36 -0.78 -0.78

Bond lengths, start to saddle to product (Å; atoms in order): C2-C4 1.51, 1.67, 2.92; O3-H13 0.96, 1.41, 4.09; C4-H13 2.54, 1.28, 1.08